Calculated start, saddle point and product (gas phase, no zero-point energy; from a machine-learned potential, ±0.6 kcal/mol)

N#COC1OC(=O)O1 → N#COC=O.O=C=O (retro-[2+2] cycloaddition)

Reactant (Å):
N -1.570 2.042 -0.810
C -0.980 1.559 0.060
O -0.326 1.044 1.069
C 0.362 -0.134 0.782
O 1.213 -0.047 -0.340
C 0.432 -1.032 -0.915
O 0.496 -1.602 -1.930
O -0.429 -1.126 0.163
H 0.843 -0.440 1.702

Transition state (Å), 24.5 kcal/mol above it:
N -1.373 2.295 -0.801
C -0.895 1.678 0.053
O -0.411 1.006 1.068
C 0.486 0.013 0.742
O 1.163 0.093 -0.329
C 0.213 -1.316 -0.878
O 0.494 -1.766 -1.900
O -0.486 -1.324 0.158
H 0.852 -0.416 1.670

Product (Å), at -28.5 kcal/mol:
N -1.234 1.605 -0.963
C -0.754 1.355 0.060
O -0.258 1.082 1.236
C 1.005 0.478 1.224
O 1.618 0.244 0.243
C -0.539 -1.591 -1.427
O -0.309 -1.551 -2.560
O -0.768 -1.646 -0.288
H 1.282 0.288 2.259

Bond lengths, start to saddle to product (Å; atoms in order): C4-O8 1.41, 1.75, 3.15; O5-C6 1.38, 1.79, 3.29